Easiest reactions found, calculated (gas phase, no zero-point energy; from a machine-learned potential, ±2 kJ/mol)

reaction, reaction energy, barrier (kJ/mol)
CP[C@]12O[C@H]1C2(C)C >> CPC(C=O)=C(C)C  -218  78
CP[C@]12O[C@H]1C2(C)C >> CPC(=O)C=C(C)C  -230  96
CP[C@]12O[C@H]1C2(C)C >> C/P=C/OC=C(C)C  -142  255